Isomers by computed energy, kcal/mol (gas phase, no zero-point energy; best shapes found; from a machine-learned potential, ±0.6 kcal/mol)

isomer,energy
C[C@]12C[C@](C)(S1)C(N)=CS2,0
C=C1CC(C)(S)C(N)=CS1,1
C=C(C)S/C=C(/N)C(C)=S,18
CC1=C(N)[CH-][S+]2SC2(C)C1,21

isomer,energy
Cc1[nH]c(S)[c-][n+]1N(C)C,0
CN(C)N1[C]C(S)CC1=N,6
CC(=N)N(C#CS)N(C)C,11
CC(=N)[N+](=C=C[S-])N(C)C,18

isomer,energy
CN1CCC=NC1,0
CN1C=CCNC1,3
C=NCC/C=N/C,12
C=NC/C=C/NC,17
C=CN(C)CN=C,19
C=N[C@H]1C[C@@H]1NC,25

isomer,energy
CC(=C=O)C(=O)/C=C/CO,0
CC(=C=O)C(C=C=O)CO,14
CC#COC(=O)/C=C/CO,32
CC#COC(=O)CC1CO1,44
CC#COC(C=C=O)CO,48
CC#COC(O)=C=CCO,74

isomer,energy
C=C1S[C@]12CC[C@@]2(F)CC,0
C#CC(=S)C(F)(CC)CC,7
C#CC(=S)CCC(F)CC,7
C=C=C(S)CC/C(F)=C\C,8
C#C[C@]1(S)CC[C@@]1(F)CC,12

isomer,energy
CCC(=O)/C(F)=N\O,0
CCC(=O)C(F)N=O,17
C/C=C(\O)C(F)N=O,25

isomer,energy
C/C=C1\SCC(C)(SCF)S1,0
C/C=C(/S)S/C=C(\C)SCF,20
C/C=C(/[S-])[SH+]/C=C(\C)SCF,60

isomer,energy
C=NC1CC=C(S)C(=O)C1,0
CN1[C@H]2C=C(O)C(=S)[C@@H]1C2,21
CN1[C@H]2CC(=O)C(=S)[C@@H]1C2,21
C=[N+]1[C@H]2CC(O)=C([S-])[C@@H]1C2,47

isomer,energy
C[C@@H]1OCC[C@]1(C)CN,0
CC[C@]1(C)CNO[C@H]1C,30
C=NO[C@@H](C)[C@H](C)CC,36
C=CC(C)(CC)CNO,44

isomer,energy
C=C1C(=O)[C@H](C)C[C@@H]1C,0
C/C=C/C(C)C(C)=C=O,25
C=CCC(C)C(C)=C=O,27